Calculated start, saddle point and product (electronic energies, gas phase; from a machine-learned potential, ±0.7 kcal/mol)

N#C[C@@H]1N(O)C[C@@]1(N)O → N.N#CC1C(=O)CN1O (loss of ammonia)

Reactant (Å):
N 1.805 -1.769 1.748
C 1.095 -1.457 0.890
C 0.167 -1.028 -0.136
N 0.745 -0.238 -1.288
O 1.802 0.580 -0.745
C -0.474 0.633 -1.228
C -0.814 0.136 0.189
N -0.439 1.074 1.203
O -2.098 -0.341 0.438
H -0.374 -1.878 -0.550
H 2.570 0.274 -1.232
H -0.249 1.688 -1.360
H -1.200 0.286 -1.957
H -0.314 0.604 2.092
H 0.434 1.529 0.969
H -2.585 0.387 0.837

Transition state (Å), 39.2 kcal/mol above it:
N 1.510 -1.805 1.877
C 0.907 -1.549 0.924
C 0.094 -1.108 -0.191
N 0.795 -0.309 -1.262
O 1.751 0.531 -0.571
C -0.430 0.548 -1.352
C -0.927 0.066 0.029
N -0.525 0.972 1.192
O -2.199 -0.105 0.366
H -0.424 -1.941 -0.660
H 2.586 0.232 -0.938
H -0.206 1.598 -1.518
H -1.082 0.160 -2.132
H 0.150 0.568 1.834
H -0.232 1.905 0.928
H -1.698 0.719 1.343

Product (Å), at 8.0 kcal/mol:
N 1.092 -1.294 1.894
C 0.584 -1.384 0.859
C -0.085 -1.489 -0.430
N 0.499 -0.652 -1.530
O 1.779 -0.141 -1.199
C -0.541 0.400 -1.363
C -1.342 -0.582 -0.538
N -0.148 1.793 1.699
O -2.461 -0.682 -0.147
H -0.215 -2.534 -0.705
H 2.341 -0.497 -1.891
H -0.202 1.206 -0.705
H -0.964 0.775 -2.290
H 0.451 1.088 2.110
H 0.291 2.687 1.872
H -1.008 1.787 2.232

Bond lengths, start to saddle to product (Å; atoms in order): C7–N8 1.43, 1.53, 3.47; O9–H16 0.96, 1.37, 3.72; N8–H16 2.28, 1.21, 1.01


O=C=C(C#CF)C1(S)CC1 → [O+]#CC(=C=CF)C1([S-])CC1 ([1,5] hydrogen shift)

Reactant (Å):
O 0.208 2.996 -0.848
C 0.063 2.010 -0.259
C -0.078 0.854 0.375
C -0.049 0.817 1.799
C -0.046 0.714 2.994
F -0.029 0.631 4.272
C -0.335 -0.374 -0.434
S -1.991 -1.049 -0.350
C 0.809 -1.337 -0.623
C 0.335 -0.506 -1.778
H -1.922 -1.451 0.926
H 0.567 -2.388 -0.626
H 1.746 -1.064 -0.159
H 0.958 0.313 -2.107
H -0.229 -0.997 -2.557

Transition state (Å), 31.0 kcal/mol above it:
O 0.519 2.944 -0.964
C 0.293 2.021 -0.320
C 0.118 0.900 0.401
C -0.029 0.964 1.793
C -0.855 0.232 2.469
F -0.928 -0.217 3.696
C -0.183 -0.392 -0.318
S -1.760 -1.083 0.110
C 0.975 -1.299 -0.647
C 0.297 -0.534 -1.746
H -1.645 -0.267 1.677
H 0.773 -2.357 -0.577
H 1.960 -0.979 -0.341
H 0.821 0.305 -2.182
H -0.347 -1.071 -2.424

Product (Å), at 26.0 kcal/mol:
O 0.094 2.816 -0.794
C -0.030 1.786 -0.279
C -0.109 0.585 0.309
C -0.052 0.512 1.710
C -0.845 0.684 2.738
F -0.422 0.552 4.006
C -0.249 -0.627 -0.565
S -1.740 -1.516 -0.460
C 1.021 -1.453 -0.803
C 0.483 -0.629 -1.909
H -1.900 0.924 2.680
H 0.891 -2.523 -0.848
H 1.891 -1.098 -0.271
H 1.000 0.284 -2.166
H -0.023 -1.126 -2.721

Bond lengths, start to saddle to product (Å; atoms in order): S8–H11 1.34, 1.77, 3.98; C5–H11 3.53, 1.23, 1.08